Calculated reaction energies (gas phase, no zero-point energy; products apart; closed-shell steps only; ±0.8 kcal/mol)

Start: O=[N+]([O-])[C@H]1C=CCC[C@@H]1S

| product | reaction energy (kcal/mol) | kind |
|---|---|---|
| O=NO[C@@H]1C=C[C@@H](S)CC1 | 2.1 | [2,3] sigmatropic shift |
| O=NO.SC1=CC=CCC1 | 14.8 |  |
| ON1OS[C@H]2CCC=C[C@@H]21 | 20.8 |  |
| O=NO[C@H]1C=CCC[C@@H]1S | 1.6 | [1,2] shift of a group |
| [O-]/[N+](O)=C1\C=CCCC1S | 6.3 | [1,3] hydrogen shift |
| O=NC1C=CCCC1[SH]=O | 18.8 | [1,4] shift of a group |


Start: O=C[C@H]1CCC=C[C@@H]1C(F)F

| product | reaction energy (kcal/mol) | kind |
|---|---|---|
| C=C/C=C/C(F)F.C=CC=O | 42.7 | retro-[4+2] cycloaddition |
| FC(F)[C@@H]1[C@@H]2CC=C[C@H]1OC2 | 5.4 |  |
| O[C@H]1[C@H]2C=C(C(F)F)[C@@H]1CC2 | 6.2 |  |
| F.O=CC1CCC=C/C1=C/F | 16.1 | loss of hydrogen fluoride |
| FCF.O=CC1C=CC=CC1 | 27.1 |  |


Start: C#C[C@H]1C=CCC[C@@H]1C(F)(F)F

| product | reaction energy (kcal/mol) | kind |
|---|---|---|
| C=C1[C@@H]2[C@@H](C(F)(F)F)CC=C[C@H]12 | 2.2 |  |
| C#C/C=C/C=C.C=CC(F)(F)F | 41.2 | retro-[4+2] cycloaddition |
| FC(F)(F)[C@H]1CCC=C[C@@H]2C=C21 | 20.2 |  |